Loss of methylamine, calculated (gas phase, electronic energies; products apart; closed-shell steps only; from a machine-learned potential)

(barrier, reaction energy; kcal/mol)
CC(OCN)PO → CC(=O)PO.CN: 67.3 ± 0.5, 7.3 ± 0.5
C=NC(O)(NC)OC → C=NC(=O)OC.CN: 33.9 ± 0.6, 1.1 ± 0.6
CNC(N)CC(=N)Cl → CN.N=CCC(=N)Cl: 54.6 ± 0.6, 18.3 ± 0.6
CCC(NNC)C(C)C → CCC(=N)C(C)C.CN: 66.7 ± 2.1, -11.5 ± 0.6
C=C(C)NC(C)(N)CN → C=C(C)/N=C(\C)N.CN: 90.5 ± 0.7, 10.6 ± 0.6
CN[C@H](C)[C@](N)(F)CN → CN.CNC(C)C(=N)F: 102.7 ± 0.6, 21.2 ± 0.6